Easiest calculated reactions found for CSC(=O)CC1CO1, by partner (gas phase, electronic energies; reactants and products apart)

| partner | products | barrier (eV) | reaction energy (eV) |
|---|---|---|---|
| hydrogen sulfide | CS[C@@](O)(S)C[C@H]1CO1 | 1.67 ± 0.03 | -0.01 ± 0.03 |
| phenol | CS[C@@](O)(C[C@@H]1CO1)[C@H]1C=CC=CC1=O | 1.41 ± 0.05 | 0.56 ± 0.05 |
| isoprene | CSC(=O)[C@@H](CC=C(C)C)[C@@H]1CO1 | 2.05 ± 0.10 | -0.98 ± 0.04 |
| methanethiol | CSC(O)(CC1CO1)SC | 1.72 ± 0.03 | -0.15 ± 0.03 |
| hydrogen bromide | CS.O=C(Br)CC1CO1 | 0.94 ± 0.03 | 0.29 ± 0.03 |
| hydrogen cyanide | CS/C(=C/C1CO1)OC=N | 1.87 ± 0.03 | 0.51 ± 0.03 |